Loss of hydrogen chloride, calculated (gas phase, electronic energies; products apart; closed-shell steps only; from a machine-learned potential)

(barrier, reaction energy; kJ/mol)
CCN1CCC1(Cl)CCl → CCN1CC/C1=C\Cl.Cl: 107 ± 3, 89 ± 3
CB[C@@H](OC)[C@H](S)Cl → CB/C(=C/S)OC.Cl: 153 ± 2, 14 ± 2
COC1=C(F)OC(Cl)C1 → COc1ccoc1F.Cl: 179 ± 3, 26 ± 3
CC/N=C(/Cl)C(C)(Cl)Cl → C/C=N/C(Cl)=C(/C)Cl.Cl: 213 ± 3, 37 ± 3
CCC(C)Cl → C/C=C/C.Cl: 232 ± 1, 82 ± 2
CC[C@@](C)(Cl)[C@@](C)(N)C=N → C/C=C(\C)C(C)(N)C=N.Cl: 240 ± 3, 84 ± 3